Loss of hydrogen chloride: 12 computed examples (gas phase, electronic energies; products apart; closed-shell steps only)

(barrier, reaction energy; kJ/mol)
NN(OCCBr)N(S)Cl>>Cl.NN(N=S)OCCBr  53 ± 3  -39 ± 3
NCC(=S)OCl>>Cl.[NH2+]=CC([O-])=S  78 ± 9  -107 ± 2
CCOC(Cl)CBr>>CCO/C=C/Br.Cl  194 ± 2  92 ± 2
CN(Cl)CC(C)(C)C>>C/N=C/C(C)(C)C.Cl  211 ± 9  -61 ± 2
C/C=C/C(Cl)CBr>>C/C=C/C=C\Br.Cl  218 ± 2  61 ± 2
CN(Cl)CC(C)(C)C>>C=NCC(C)(C)C.Cl  219 ± 9  -47 ± 2
CCCN(C)Cl>>C=NCCC.Cl  229 ± 9  -36 ± 2
C/C=C/C(Cl)CBr>>C=C/C=C\CBr.Cl  232 ± 2  69 ± 2
CC(Cl)(C#N)CCCl>>C=C(C#N)CCCl.Cl  243 ± 2  61 ± 2
CC(Cl)(C#N)CCCl>>C=CC(C)(Cl)C#N.Cl  271 ± 2  82 ± 2
CCO/C(O)=C(/C)Cl>>C=C=C(O)OCC.Cl  326 ± 2  140 ± 2
C=C1C=C(Cl)C(C)CN1>>C=C1C#CC(C)CN1.Cl  389 ± 3  309 ± 3